Isomers, calculated energies in kJ/mol (electronic energies, gas phase; best shapes found; ±3 kJ/mol)

C=NC(=N)C(=N)O/N=C(/N)O < NC(O)(N=O)NC1=NCN[C]1 < N=C=C1NCOC(N)(N=O)N1 < C=NC(=C=N)NC(N)(O)N=O
0, 143, 175, 202